Calculated barriers for different R in [R]CN=C=N (loss of hydrogen) (gas phase, no zero-point energy; products apart; closed-shell steps only; lowest routes found; ±0.018 eV)

R = chloromethyl: N=C=NCCCl → N#C/N=C/CCl.[H][H]

| R | barrier (eV) | reaction energy (eV) |
|---|---|---|
| amino | 3.01 | 0.60 |
| methoxy | 3.17 | 0.67 |
| tert-butyl | 3.27 | 1.17 |
| methyl | 3.29 | 1.15 |
| fluoro | 3.35 | 1.17 |
| methylthio | 3.36 | 0.96 |
| H | 3.46 | 1.40 |
| chloro | 3.47 | 1.31 |
| chloromethyl | 3.50 | 1.35 |
| fluoromethyl | 3.50 | 1.38 |
| cyanomethyl | 3.51 | 1.41 |
| bromo | 3.53 | 1.39 |
| difluoromethyl | 3.59 | 1.51 |